Calculated reaction energies (gas phase, electronic energies; reactants and products apart; closed-shell steps only)

reactant: NCC(O)(Cl)C#CC(=O)S
product: NCC(O)(Cl)C#CC(O)=S
reaction energy: +13 ± 3 kJ/mol

reactant: NCC(O)(Cl)C#CC(=O)S
product: Cl.NCC(=O)C#CC(=O)S
reaction energy: +44 ± 3 kJ/mol

reactant: NCC(O)(Cl)C#CC(=O)S
product: C=N.O=C(S)C=C=C(O)Cl
reaction energy: +107 ± 3 kJ/mol

reactant: NCC(O)(Cl)C#CC(=O)S
product: C#CC(O)(Cl)CN.O=C=S
reaction energy: -31 ± 3 kJ/mol

reactant: NCC(O)(Cl)C#CC(=O)S
product: NCC1(Cl)OC1=C=C(O)S
reaction energy: +150 ± 3 kJ/mol

reactant: C=NC(=O)CCS
product: C=N.O=C1CCS1
reaction energy: +63 ± 2 kJ/mol

reactant: C=NC(=O)CCS
product: C=NC1(O)CCS1
reaction energy: +52 ± 2 kJ/mol

reactant: C=NC(=O)CCS
product: C=CS.CN=C=O
reaction energy: +48 ± 2 kJ/mol

reactant: C=NC(=O)CCS
product: C=N/C(O)=C/CS
reaction energy: +49 ± 2 kJ/mol

reactant: COC/C=C(/C)O
product: C=CC(C)=O.CO
reaction energy: +36 ± 1 kJ/mol

reactant: COC/C=C(/C)O
product: C=CC(C)O.C=O
reaction energy: +77 ± 1 kJ/mol

reactant: COC/C=C(/C)O
product: CO/C(C)=C\CO
reaction energy: +29 ± 1 kJ/mol

reactant: COC/C=C(/C)O
product: C=C=C(C)O.CO
reaction energy: +144 ± 1 kJ/mol

reactant: COC/C=C(/C)O
product: C.COCC=C=O
reaction energy: +79 ± 1 kJ/mol

reactant: COC(=O)/C=C(\O)CC(=O)O
product: C=C(O)CC(=O)OC.O=C=O
reaction energy: +16 ± 2 kJ/mol

reactant: COC(=O)/C=C(\O)CC(=O)O
product: C=C(O)O.COC(=O)C=C=O
reaction energy: +206 ± 2 kJ/mol

reactant: COC(=O)/C=C(\O)CC(=O)O
product: COC(=O)C1C(=O)CC1(O)O
reaction energy: +122 ± 2 kJ/mol

reactant: COC(=O)/C=C(\O)CC(=O)O
product: COC(=O)[C@H]1OC(=O)C[C@@H]1O
reaction energy: +42 ± 2 kJ/mol

reactant: COC(=O)/C=C(\O)CC(=O)O
product: CC(=O)O.COC(=O)C=C=O
reaction energy: +93 ± 2 kJ/mol

reactant: OC=C=C=C1CC=NO1
product: O=CC=C=C1CC=NO1
reaction energy: -69 ± 3 kJ/mol

reactant: OC=C=C=C1CC=NO1
product: O/C=C1/C#CCC=NO1
reaction energy: +117 ± 3 kJ/mol

reactant: OC=C=C=C1CC=NO1
product: [NH+]#CCC([O-])=C=C=CO
reaction energy: +76 ± 9 kJ/mol

reactant: C1=C[C@H]2N[C@H]2S1.C=C(F)C=O
product: FC1=CO[C@@H]2[C@H]3N[C@H]3S[C@@H]2C1
reaction energy: -98 ± 3 kJ/mol

reactant: C1=C[C@H]2N[C@H]2S1.C=C(F)C=O
product: O=C=C(F)C[C@@H]1C[C@H]2N[C@H]2S1
reaction energy: -33 ± 3 kJ/mol

reactant: O/C(=C/c1ccc(C(F)(F)F)cc1)C[SiH3]
product: OC(=C\[SiH3])/C=C1/C=CC(C(F)(F)F)=CC1
reaction energy: +105 ± 4 kJ/mol

reactant: O/C(=C/c1ccc(C(F)(F)F)cc1)C[SiH3]
product: O[C@H]1C=C2C=CC(C(F)(F)F)=C[C@@H]2[SiH2]C1
reaction energy: +30 ± 4 kJ/mol

reactant: O/C(=C/c1ccc(C(F)(F)F)cc1)C[SiH3]
product: C[SiH3].O=C=Cc1ccc(C(F)(F)F)cc1
reaction energy: +64 ± 4 kJ/mol

reactant: C=CC#CC(=O)SN
product: C=CC=C=C=O.N=S
reaction energy: +212 ± 9 kJ/mol

reactant: C=CC#CC(=O)SN
product: NSC1=C=C=CCO1
reaction energy: +242 ± 2 kJ/mol

reactant: C=CC#CC(=O)SN
product: C=C/C=C1/NSC1=O
reaction energy: -56 ± 2 kJ/mol

reactant: C=CC#CC(=O)SN
product: C=C=C=C=C(O)SN
reaction energy: +137 ± 2 kJ/mol

reactant: CC(=O)NC/C(O)=C/CN
product: C=CC(=O)CNC(C)=O.N
reaction energy: +31 ± 3 kJ/mol

reactant: CC(=O)NC/C(O)=C/CN
product: CC1(O)NC/C(=C/CN)O1
reaction energy: +64 ± 3 kJ/mol

reactant: CC(=O)NC/C(O)=C/CN
product: CC(=O)NC=C=CCN.O
reaction energy: +139 ± 3 kJ/mol

reactant: CC(=O)NC/C(O)=C/CN
product: C.NC/C=C1/CNC(=O)O1
reaction energy: +36 ± 3 kJ/mol

reactant: C=CC1OCCON1C
product: C=NOCCO/C=C/C
reaction energy: +20 ± 3 kJ/mol

reactant: C=CC1OCCON1C
product: C=CC(N=C)OCCO
reaction energy: -91 ± 3 kJ/mol

reactant: C=CC1OCCON1C
product: C=CON(C)C(O)C=C
reaction energy: +26 ± 3 kJ/mol

reactant: CCS[C@H]1C[C@H](C)C[C@@H]1C
product: C/C=C/C(C)CCSCC
reaction energy: +68 ± 3 kJ/mol

reactant: C/C(O)=C/c1ccc(Cl)cc1
product: CC(=O)/C=C1/C=CC(Cl)=CC1
reaction energy: +81 ± 3 kJ/mol